Calculated reaction energies (gas phase, no zero-point energy; products apart; ±3 kJ/mol)

From C=NC1CC(CO)=C1F
→ C=N/C=C(\F)C(=C)CO: reaction energy -41 kJ/mol
→ C=N/C=C(/F)C(=C)CO: reaction energy -54 kJ/mol
→ FC1=C2COCNC1C2: reaction energy 72 kJ/mol
→ C=NC1CC=C1F.C=O: reaction energy 88 kJ/mol